Calculated relative energies of isomers, kcal/mol (gas phase, no zero-point energy; best shapes found; from a machine-learned potential, ±0.6 kcal/mol)

C=NC(=S)[C@H](C)[C@H](C)N < C/N=C1/S[C@]1(C)[C@H](C)N < C=N/C(S)=C(/C)C(C)N < C=N[C@]1(S)N[C@@H](C)[C@H]1C
0, 6, 7, 11

C=C(Cl)C(N)(F)C(=O)C#N < C=C(Cl)C1(F)NC(=N)C1=O < N/C(F)=C(\Cl)CN=C=C=O < N/C(F)=C(/Cl)CN=C=C=O < N[C@]1(F)C(=O)C2=NC[C@@]21Cl
0, 9, 41, 44, 51

OP1CB(F)C12CC2 < O/P=C/BC1(F)CC1 < OP1CB1C1(F)CC1
0, 48, 66

N#CC(Cl)=C(N)N < N#CC(Cl)C(=N)N < N#C/C(Cl)=C(/[NH-])[NH3+] < NC(N)=C=C=NCl < NC(N)=C1N=C1Cl
0, 5, 36, 59, 62